Calculated reactions (gas phase, electronic energies; relative to separate molecules; closed-shell steps only; from a machine-learned potential)

# CC(F)C#N.N#CC1=NC1=N
- CC(F)=C=NC1(C#N)NC1=N: barrier 1.40 ± 0.03 eV
- CC(F)=C=NC(=N)C1=NC1=N: barrier 1.93 ± 0.03 eV
- CC(F)C(=N)/N=C1N=C/1C#N: barrier 2.38 ± 0.04 eV
- CC(F)c1nc#cc(=N)nn1: barrier 2.73 ± 0.04 eV
# CC1=C(C=N)CCO1
- CC12NC=C1CCO2: barrier 2.11 ± 0.03 eV
- C=C/C(=C\N)C(C)=O: barrier 2.44 ± 0.02 eV
- C/C=C(/C=N)C(C)=O: barrier 2.86 ± 0.02 eV
- N=C[C@@]12CCO[C@@H]1C2: barrier 3.29 ± 0.09 eV
# O=C1[C@@H]2C[C@@]1(Br)[C@H]2O
- O=C=C(Br)C/C=C\O: barrier 1.07 ± 0.03 eV
- O=C=CC/C(Br)=C\O: barrier 1.26 ± 0.03 eV
# C=CCN(CF)NC
- C=CC.CN/N=C/F: barrier 2.56 ± 0.03 eV
- C=C/C=N/CF.CN: barrier 2.83 ± 0.02 eV
- C=CCNCF.C=N: barrier 3.25 ± 0.03 eV
# CSC(C)(C)NN(C)CF
- CC(C)=NN(C)CF.CS: barrier 1.93 ± 0.03 eV
# COP(=O)(O)OCCCO
- C[OH+]P(=O)([O-])OCCCO: barrier 1.89 ± 0.03 eV
- C=CCO.COP(=O)(O)O: barrier 2.70 ± 0.03 eV
- C=CCOP(=O)(O)OC.O: barrier 3.12 ± 0.03 eV
- CC(CO)COP(=O)(O)O: barrier 3.92 ± 0.03 eV
- C=O.CCOP(=O)(O)OC: barrier 4.13 ± 0.03 eV
# C#C/C=C(O)\C=C\C
- CC1C=C=CC(O)=C1: barrier 1.71 ± 0.01 eV
- C#CCC(=O)/C=C/C: barrier 2.44 ± 0.01 eV
- C[C@@H]1[C@H]2C=C=C[C@@]12O: barrier 3.02 ± 0.09 eV
- C=C=CC(=O)/C=C/C: barrier 3.32 ± 0.02 eV
# C#CCC#N.Cl/C=C\Cl
- N#CC=C=CC(Cl)CCl: barrier 1.56 ± 0.03 eV
- C#CC=C=NC(Cl)CCl: barrier 1.94 ± 0.03 eV
- N#CC[C@@]12C[C@]1(Cl)[C@H]2Cl: barrier 3.40 ± 0.09 eV